Computed reactions, easiest found (electronic energies, gas phase; relative to separate molecules; ±0.8 kcal/mol)

C=C1C(=C)P1S.C[SiH2]/C=C\O
* C[SiH2][C@@H]1CC2=C(C[C@@H]1O)P2S, barrier 24.4 kcal/mol, ΔE -41.3 kcal/mol
* C=C1P(S)[C@@]1(C)[C@@H](C=O)[SiH2]C, barrier 25.1 kcal/mol, ΔE -37.2 kcal/mol